Calculated reactions (gas phase, no zero-point energy; closed-shell steps only; machine-learned potential)

{
  "reactant": "C=C=C=C(O)CS",
  "reactions_kcal_mol": [
    {
      "product": "C=C=CC1(O)CS1",
      "barrier": 33,
      "error": 1
    },
    {
      "product": "CC#C/C(O)=C/S",
      "barrier": 54,
      "error": 1,
      "type": "[1,5] hydrogen shift"
    },
    {
      "product": "C=C(O)C#CCS",
      "barrier": 59,
      "error": 2,
      "type": "[1,5] shift of a group"
    },
    {
      "product": "C=CC1=C(O)CS1",
      "barrier": 71,
      "error": 1
    }
  ]
}

{
  "reactant": "CCC/C=C(\\C)[SiH2]CO",
  "reactions_kcal_mol": [
    {
      "product": "C=O.CCC[C@H]1[SiH2][C@H]1C",
      "barrier": 57,
      "error": 1,
      "type": "loss of formaldehyde"
    },
    {
      "product": "CCC[C@H]1OC[SiH2][C@@H]1C",
      "barrier": 65,
      "error": 1
    },
    {
      "product": "CCCCC1(C)OC[SiH2]1",
      "barrier": 69,
      "error": 1
    },
    {
      "product": "C=CC(=C)[SiH2]CO.CC",
      "barrier": 77,
      "error": 2,
      "type": "loss of ethane"
    },
    {
      "product": "CC([SiH2]CO)C1CCC1",
      "barrier": 98,
      "error": 1
    }
  ]
}

{
  "reactant": "C/C(=C(\\O)C=O)C(C)C",
  "reactions_kcal_mol": [
    {
      "product": "CC(C)[C@]1(C)C(=O)[C@H]1O",
      "barrier": 39,
      "error": 1
    },
    {
      "product": "C/C(=C1\\OC1O)C(C)C",
      "barrier": 56,
      "error": 1
    },
    {
      "product": "C=C(/C(O)=C/O)C(C)C",
      "barrier": 88,
      "error": 1,
      "type": "[1,5] hydrogen shift"
    }
  ]
}